Isomers, calculated energies in eV (gas phase, electronic energies; best shapes found; from a machine-learned potential, ±0.03 eV)

isomer,energy
C#CN(C=C)C(C)C(=O)CC,0.00
C#CN(CC)C(=C)C(=O)CC,0.01
C#CN1C(=C)[C@](O)(CC)[C@H]1C,0.38
C#C[C@](O)(CC)[C@@H](C)N=C=C,0.47